Ring closure (ring of 4), calculated reaction energy and barrier (gas phase, no zero-point energy; closed-shell steps only; from a machine-learned potential)

(reaction energy, barrier; kcal/mol)
C/N=N/C(=O)C(=C=O)N=S>>C/N=N/C(=O)C1=NSC1=O  -11.5 ± 2.1  2.4 ± 2.1
C/C=C(/F)C(=C=O)CC>>CCC1=C(F)C(C)C1=O  -2.8 ± 0.6  26.4 ± 0.6
CC(=C\O)/C(Cl)=C/O>>CC1=C(Cl)[C@@H](O)[C@@H]1O  11.2 ± 0.6  35.0 ± 0.6
C/C=C(/F)C(F)=C=C=S>>CC1C(=C=S)C(F)=C1F  4.0 ± 0.6  39.4 ± 2.1
C=CC(C=C)=NOC>>C=CC1=CCN1OC  21.6 ± 0.6  42.0 ± 0.6
C=CC(=C)C(=C)OC=O>>C=C(OC=O)C1=CCC1  5.9 ± 0.4  42.5 ± 0.4
C=C/C(S)=C(\S)Br>>SC1=CCC1(S)Br  5.4 ± 0.5  43.1 ± 0.5
C/C=C/C(=N)C(C)=O>>CC(=O)C1=CC(C)N1  17.2 ± 0.6  44.7 ± 0.6
C=CC(=C)C1(N)CCO1>>NC1(C2=CCC2)CCO1  9.5 ± 0.6  45.3 ± 0.6
C=C(C)/C(Br)=N/S>>CC1=C(Br)N(S)C1  23.8 ± 0.5  47.5 ± 0.5
C=C/C(Cl)=N\NPC>>CPNN1CC=C1Cl  22.0 ± 0.6  62.1 ± 2.1
CC(C)=C(F)C(=N)O>>CC1(C)NC(O)=C1F  30.4 ± 0.6  62.8 ± 0.6